Loss of water: 10 computed examples (gas phase, no zero-point energy; products apart; closed-shell steps only; ±2 kJ/mol)

reaction energy in kJ/mol
- C=C(CC(N)O)N(C)C → C=C(/C=C/N)N(C)C.O: 62
- C/C(=C/Br)C(=O)C(C)(N)O → C=C(N)C(=O)/C(C)=C\Br.O: 53
- C=C(OCF)C(=N)O → C=C(C#N)OCF.O: 62
- CC(O)(Br)CC=N → C/C(Br)=C\C=N.O: 80
- CPC#CC(O)Cl → CP=C=C=CCl.O: 67
- O=C1OCN(O)O1 → O.O=c1ocno1: -120
- NC/C(F)=C(\O)NO → NCC(F)=C=NO.O: 107
- C/C=C1\SCC1(O)F → C/C=C1\SC=C1F.O: 113
- C=C1CN(S)CP1O → C=C1CN(S)C=P1.O: 100
- CO[C@H](C)[C@@H](O)CCl → CO/C(C)=C\CCl.O: 52